Isomers by computed energy, kcal/mol (gas phase, no zero-point energy; best shapes found; ±0.7 kcal/mol)

| isomer | energy |
|---|---|
| CC1(C)CCC(C=O)N1N | 0.0 |
| C[C@]12CC[C@H](COC1)N2N | 1.8 |
| C[C@@H]1CC[C@@H](N=N)COC1 | 13.3 |
| C[C@]12CC[C@H]([CH-][OH+]C1)N2N | 81.9 |

| isomer | energy |
|---|---|
| CC(=O)N[C@H]1C(=O)NC(=O)[C@@H]1N(C)C | 0.0 |
| CC(=O)N[C@H]1C(=O)N=C(O)[C@@H]1N(C)C | 16.4 |
| CC(=O)N[C@H]1C(O)=NC(=O)[C@@H]1N(C)C | 17.4 |
| C=C(O)N[C@H]1C(=O)NC(=O)[C@@H]1N(C)C | 26.1 |
| CC(=O)NC(=C=O)C(C(N)=O)N(C)C | 34.9 |

| isomer | energy |
|---|---|
| CC1(C)[C@H](O)NC[C@]1(C)N | 0.0 |
| C[C@H](C=O)C[C@@](C)(N)CN | 7.1 |
| CC(C)(C=O)C(C)(N)CN | 7.2 |

| isomer | energy |
|---|---|
| O=C[C@H]1C(=O)NC(=O)[C@@H]1ON=O | 0.0 |
| O=C[C@H]1C(=O)NC(=O)[C@@H]1[N+](=O)[O-] | 0.8 |
| O=CC1C(=O)NC(=O)/C1=[N+](/[O-])O | 6.2 |
| O=C=NC(=O)C(C=O)/C=[N+](/[O-])O | 29.3 |

| isomer | energy |
|---|---|
| C[C@H]1C(=O)NC(=O)[C@@H]1Cl | 0.0 |
| CC(CCl)C(=O)N=C=O | 15.5 |
| C[C@H]1C(=O)N=C(O)[C@@H]1Cl | 16.1 |
| C[C@H]1C(O)=NC(=O)[C@@H]1Cl | 16.2 |
| CCC(Cl)C(=O)N=C=O | 17.7 |
| CC1C(=O)NC(O)=C1Cl | 21.2 |
| CC(=C=O)C(Cl)C(N)=O | 29.9 |
| CC(C(N)=O)C(Cl)=C=O | 37.1 |

| isomer | energy |
|---|---|
| COC(=O)[C@H]1C(=O)NC(=O)[C@H]1N(C)C | 0.0 |
| COC(=O)[C@H]1C(O)=NC(=O)[C@H]1N(C)C | 15.8 |
| COC(=O)C(=C=O)C(C(N)=O)N(C)C | 22.4 |